Calculated reactions and barriers (electronic energies, gas phase; products apart; closed-shell steps only; machine-learned potential)

C[C@@H]1C[C@](CBr)([SH:1])[NH:2]1 → C[C@@H]1C[C@](CBr)([S-:1])[NH2+:2]1 ([1,3] hydrogen shift): broken S1-H3; formed N2-H3; barrier 122 ± 2 kJ/mol, energy change 37 ± 2 kJ/mol

C[C@@H]1C[C@:1](CBr)([SH:2])[NH:3]1 → CC(C[C:1](CBr)=[S:2])[NH2:3] (rearrangement): broken C1-N3, S2-H4; formed N3-H4; barrier 125 ± 2 kJ/mol, energy change -35 ± 2 kJ/mol

C[C@H]1N[C@@:2](CBr)([SH:3])[CH2:1]1 → CC(N[C:2](CBr)=[S:3])[CH3:1] (rearrangement): broken C1-C2, S3-H4; formed C1-H4; barrier 276 ± 2 kJ/mol, energy change -100 ± 2 kJ/mol

CC/C(=C/[OH:1])[C:2](C)(C)[Cl:3] → CCC(C=[O:1])=[C:2](C)C.[ClH:3] (loss of hydrogen chloride): broken O1-H4, C2-Cl3; formed Cl3-H4; barrier 75 ± 3 kJ/mol, energy change 30 ± 3 kJ/mol

CC1O/C(=C/[OH:1])C[N:2]1C → CC1O/C(=C/[O-:1])C[NH+:2]1C ([1,5] hydrogen shift): broken O1-H3; formed N2-H3; barrier 207 ± 3 kJ/mol, energy change 155 ± 3 kJ/mol

CC(C)[C@@H](N)[SiH2][C:3]1=C(S)[C@H:2]1[CH3:1] → CC(C)C(N)[SiH2]/[CH:3]=C(\S)[CH:2]=[CH2:1] (rearrangement): broken C1-H4, C2-C3; formed C3-H4; barrier 237 ± 9 kJ/mol, energy change -93 ± 3 kJ/mol

CC(C)[C@@H](N)[SiH2:3][C:2]1=C(S)[C@H:1]1C → CC(C)C(N)[SiH:3]=[C:2]=C(S)[CH2:1]C (rearrangement): broken C1-C2, Si3-H4; formed C1-H4; barrier 263 ± 9 kJ/mol, energy change 11 ± 3 kJ/mol

C=C(F)C1=C2C[N:2]2[O:1]1 → C=C(F)C(C1=[N:2]C1)=[O:1] (ring opening): broken O1-N2; barrier 22 ± 2 kJ/mol, energy change -333 ± 2 kJ/mol

NC/N=[C:1]1\C(=O)[S:2]1 → NC[N+]#[C:1]C([O-])=[S:2] (ring opening): broken C1-S2; barrier 34 ± 2 kJ/mol, energy change 1 ± 2 kJ/mol

NC/N=[C:1]1/[S:2][C:3]1=O → NCN=[C:1]=[S:2].[O+]#[C-:3] (retro-[2+1] cycloaddition): broken C1-C3, S2-C3; barrier 37 ± 2 kJ/mol, energy change -117 ± 2 kJ/mol